Calculated reaction energies (gas phase, no zero-point energy; products apart; closed-shell steps only; ±0.6 kcal/mol)

reaction, reaction energy (kcal/mol)
C=C1C=C[C@@H](C)C[C@H]1C>>C[C@@H]1C[C@H](C)[C@H]2C=C1C2  +56
C=C1CCC(C)(Cl)O1>>C=C1CC=C(C)O1.Cl  +20
C=C1CCC(C)(Cl)O1>>C=C1CCC(=C)O1.Cl  +22
C=C1CCC(C)(Cl)O1>>C=C(Cl)CCC(C)=O  +4
C=C1CCC(C)(Cl)O1>>C=C(O)CCC(=C)Cl  +16